Hydrogen transfer between molecules: 4 computed examples (gas phase, electronic energies; relative to the pair in contact; products in contact; ±0.7 kcal/mol)

(barrier, reaction energy; kcal/mol)
C=[N+]([O-])[O-].O=C(Cl)CCCl | C=[N+]([O-])O.[O-]/C(Cl)=C\CCl | 6.5 | +4.4
C=[N+]([O-])[O-].O=C(Cl)CCCl | C=[N+]([O-])O.[O-]/C(Cl)=C/CCl | 10.2 | +5.4
C=[N+]([O-])[O-].O=C(Cl)CCCl | C[N+](=O)[O-].O=C(Cl)C[CH-]Cl | 31.6 | +29.3
C=[N+]([O-])[O-].COP(=O)(OC)OCF | COP(=O)(OC)O[CH-]F.C[N+](=O)[O-] | 36.2 | +34.8